Easiest reactions found, calculated (gas phase, electronic energies; products apart; machine-learned potential, ±3 kJ/mol)

product, reaction energy, barrier (kJ/mol)

From CSC(=C=S)C(N)(O)S
CSC(=C=S)C(N)=O.S	-39	94
CSC#CS.NC(=O)S	48	107
CSC#CS.NC(O)=S	52	121
CS/C(C(O)=S)=C(\N)S	-93	122
CSC(=C=S)C(=N)O.S	23	141
CSC(=C=S)C(N)=S.O	-33	143